Calculated reactions, lowest barriers found (electronic energies, gas phase; reactants and products apart; machine-learned potential)

From O=C=C1C2=CC12.O=CC1(Br)C=C1
* O=C[C@]1(Br)[C@H]2[C@@H]3C4=C(C(=O)[C@H]21)[C@@H]43, activation energy 6.8 ± 0.9 kcal/mol; ΔE = -44.6 ± 1.0 kcal/mol  ([4+2] cycloaddition)
* O=C(C(=O)C1(Br)C=C1)C1=C2CC21, activation energy 32.9 ± 0.9 kcal/mol; ΔE = -36.8 ± 0.9 kcal/mol  (addition)
* O=CC1=C2[C@H](C(=O)C3(Br)C=C3)[C@H]12, activation energy 52.6 ± 2.3 kcal/mol; ΔE = -35.6 ± 0.9 kcal/mol  (addition)

From C[C@]1(P)N[C@@H]1N.ClC1=NCO[C]1
* C[C@]1(P[C@@H]2OCN=C2Cl)N[C@@H]1N, activation energy 1.6 ± 0.8 kcal/mol; ΔE = -64.0 ± 0.8 kcal/mol  (addition)
* C[C@]1(P)N[C@@H]1N.Clc1cocn1, activation energy 16.3 ± 0.8 kcal/mol; ΔE = -54.0 ± 0.8 kcal/mol
* C[C@@]1(P)[C@@H](N)N1[C@@H]1OCN=C1Cl, activation energy 17.0 ± 0.8 kcal/mol; ΔE = -60.3 ± 0.8 kcal/mol  (addition)